Reactions found by calculation (gas phase, electronic energies; products apart; from a machine-learned potential, ±3 kJ/mol)

C[C@@H](N)[C@:3](N)(N=[CH2:4])[N:2]=C=[CH2:1]>>CC(N)/[C:3](N)=N/[CH2:4][CH2:1]C#[N:2]
broken N2–C3; formed C1–C4
activation energy 52 kJ/mol, energy change -169 kJ/mol

C=N[C@@:3]([C@@H](C)N)([N:2]=C=[CH2:1])[NH2:4]>>C([CH3:1])#[N:2].C=N[C:3](C(C)N)=[NH:4]
broken N2–C3, N4–H5; formed C1–H5
activation energy 74 kJ/mol, energy change -51 kJ/mol

C=N[C@:2](N=C=[CH2:1])([C@@H](C)N)[NH2:3]>>C=N/[C:2](=N\C#[CH:1])C(C)N.[NH3:3]
broken C1–H4, C2–N3; formed N3–H4
activation energy 206 kJ/mol, energy change +105 kJ/mol